Isomers by computed energy, kcal/mol (gas phase, electronic energies; best shapes found)

NC1(Br)CC(=S)N=C1CC=O  0.0
NC1=CC(=S)N2OCCC12Br  26.7 ± 0.8
N=C1C=C(S)N2OCCC12Br  39.6 ± 0.8
N/C1=C(\Br)CCO/N=C2\SC21  75.8 ± 0.9
NC1=C=C(S)N2OCCC12Br  80.3 ± 0.8

N=C([O-])COc1ccccc1  0.0
O=C1COC2(C=C[CH-]C=C2)N1  15.5 ± 0.8
N/C([O-])=C/Oc1ccccc1  15.8 ± 0.8
NC(=O)COc1[c-]cccc1  22.4 ± 0.8
O=C1COC2=C[CH-]C=CC2N1  29.4 ± 0.8
C=C([O-])NC1C=CC=CC1=O  30.0 ± 0.8
C=C1N[C@]2([O-])C=CC=C[C@@H]2O1  39.7 ± 0.8
O=C1COC2=CC(C=C[CH-]2)N1  56.2 ± 0.8

O=C(F)N(S)CSCO  0.0
O=C(F)OCSCNS  5.4 ± 0.7
OC1(F)OCSCN1S  6.3 ± 0.7

CCC1=NCC(F)OC1  0.0
CCC1=COC(F)CN1  2.3 ± 0.6
FC1CNC2(CC2)CO1  18.0 ± 0.6
C[C@]12CO[C@H](F)CN1C2  19.5 ± 0.6
O=CCNC1(CF)CC1  24.3 ± 0.6
OCC1(N/C=C\F)CC1  32.2 ± 0.6
COC(F)CN=C1CC1  41.7 ± 0.6

C[C@]12C[C@H](CCN1)[C@@H]2O  0.0
C/C(C=O)=C/CCCN  1.0 ± 0.6
CC(/C=C\CCN)=C\O  8.9 ± 0.6
CC1=C[C@H](CCN)[C@@H]1O  18.3 ± 0.6
C[C@@]12C[C@H](CCN)[C@@H]1O2  27.7 ± 0.6

C=CC(C)(C#CNC)CO  0.0
C=COCC(C)=C=CNC  0.3 ± 0.7
CNC#CC[C@]1(C)O[C@H]1C  3.1 ± 0.7
CNC#C[C@]1(C)CO[C@H]1C  4.5 ± 0.7

CC1=C=C(Br)SCC1  0.0
CC1=C(Br)[C]SCC1  4.4 ± 0.6
C=C(C#CBr)CCS  7.6 ± 0.6

C/N=C(\N)C(N)=C=C=O  0.0
C/N=C(/N)C#CC(N)=O  3.6 ± 0.7
CN(N)C(=N)C=C=C=O  46.1 ± 0.7
CN1NC(C=C=O)=C1N  46.5 ± 0.7
CN(N)C(=N)C#CC=O  46.7 ± 0.7
CN(N)C(N)=C=C=C=O  62.9 ± 0.7
C[NH+](N)C(=N)C#C[C-]=O  95.9 ± 2.1

NCS/C=C1/CS1  0.0
C=C=CSSCN  1.4 ± 0.5
C#CCSSCN  3.2 ± 0.5
C=C=CS(=S)CN  15.3 ± 0.5

CCC(N)(S)CC(N)=O  0.0
CCC(N)(S)/C=C(\N)O  21.6 ± 0.6
CCC([NH3+])([S-])CC(=N)O  28.2 ± 0.6
CCC(N)(S)/C=C(\[NH3+])[O-]  37.1 ± 0.6